Computed reactions, easiest found (electronic energies, gas phase; products apart; closed-shell steps only; from a machine-learned potential)

C=CCC[N+](=[SiH-])OC

| product | reaction energy (kcal/mol) | barrier (kcal/mol) | kind |
|---|---|---|---|
| CO[N+]1=[Si-]C=CCC1.[H][H] | 6 ± 1 | 39 ± 1 | loss of hydrogen |

C=C=C(C=C)SC=C

| product | reaction energy (kcal/mol) | barrier (kcal/mol) | kind |
|---|---|---|---|
| C=CC#CCCC=S | -3 ± 1 | 26 ± 1 | [3,3] sigmatropic shift |
| C=C[C-]1[S+]=CCC1=C | -5 ± 2 | 30 ± 1 | ring closure (ring of 5) |
| C=CSC1=CCC1=C | -5 ± 1 | 35 ± 1 | ring closure (ring of 4) |
| C=C=S.C=CC#CC | 20 ± 1 | 48 ± 1 |  |
| C=C=C=C=C.CC=S | 38 ± 1 | 67 ± 1 |  |

CCCCC1=C=NSC=C1C

| product | reaction energy (kcal/mol) | barrier (kcal/mol) | kind |
|---|---|---|---|
| CC1=C2CCC(C)C2=NSC1 | -53 ± 1 | 69 ± 2 |  |